Calculated start, saddle point and product (gas phase, no zero-point energy; from a machine-learned potential, ±0.05 eV)

O=C=C1OC1=S → O=C=C([O-])C#[S+] (ring opening)

Start (Å)
O -1.1 0.4 2.4
C -0.6 0.3 1.3
C -0.1 0.2 0.2
O 0.5 1.1 -0.9
C 0.5 -0.3 -1.0
S 0.9 -1.4 -2.1

Saddle point (Å), 0.41 eV above the start
O -1.1 0.5 2.2
C -0.7 0.4 1.1
C -0.2 0.3 -0.1
O -0.3 1.0 -1.3
C 0.7 -0.4 -0.8
S 1.7 -1.4 -1.5

Product (Å), -0.28 eV from the start
O -1.0 0.4 2.0
C -0.6 0.3 1.0
C -0.1 0.4 -0.4
O -0.7 1.4 -1.0
C 0.8 -0.6 -0.7
S 1.8 -1.6 -1.1

Bond lengths, start to saddle to product (Å; atoms in order): O4–C5 1.37, 1.79, 2.42